Easiest reactions found, calculated (gas phase, no zero-point energy; closed-shell steps only; ±0.5 kcal/mol)

From CC1CCN(C)S1
- C=CCCN(C)S: Ea = 63 kcal/mol   ΔE = 20 kcal/mol
- CNCCC(C)=S: Ea = 68 kcal/mol   ΔE = 4 kcal/mol
- C/N=C/CC(C)S: Ea = 75 kcal/mol   ΔE = 0 kcal/mol
- CN1CCCCS1: Ea = 92 kcal/mol   ΔE = -1 kcal/mol